Calculated reactions, lowest barriers found (electronic energies, gas phase; reactants and products apart)

{
  "reactant": "C=C=C1[C@@H](Cl)[C@@H](C)N1O",
  "reactions_kcal_mol": [
    {
      "product": "C=CC1=[N+]([O-])[C@H](C)[C@@H]1Cl",
      "barrier": 30.8,
      "reaction_energy": -26.4,
      "error": 0.7,
      "type": "[1,4] hydrogen shift"
    }
  ]
}


{
  "reactant": "CC(C)(C)C[CH+]Br",
  "reactions_kcal_mol": [
    {
      "product": "C[C+](C)C(C)CBr",
      "barrier": 7.3,
      "reaction_energy": -15.8,
      "error": 0.5
    }
  ]
}


{
  "reactant": "CC[C@@H](C)[C@@](F)([SiH2]C)[C@@H](F)Br",
  "reactions_kcal_mol": [
    {
      "product": "CCC(C)/C(F)=C\\Br.C[SiH2]F",
      "barrier": 42.0,
      "reaction_energy": -27.5,
      "error": 0.8
    },
    {
      "product": "CC/C(C)=C(/[SiH2]C)C(F)Br.F",
      "barrier": 55.1,
      "reaction_energy": 4.5,
      "error": 0.8,
      "type": "loss of hydrogen fluoride"
    },
    {
      "product": "CC[C@@H](C)[C@](F)(Br)[C@H](F)[SiH2]C",
      "barrier": 56.6,
      "reaction_energy": -3.9,
      "error": 0.9
    },
    {
      "product": "CCC(C)/C([SiH2]C)=C(/F)Br.F",
      "barrier": 62.2,
      "reaction_energy": 8.7,
      "error": 0.8,
      "type": "loss of hydrogen fluoride"
    },
    {
      "product": "CC[C@@H](C)/C(=[SiH]/C)[C@@H](F)Br.F",
      "barrier": 70.4,
      "reaction_energy": 24.9,
      "error": 0.8,
      "type": "loss of hydrogen fluoride"
    }
  ]
}


{
  "reactant": "CC/C=C(/O)S.PC1=NC1",
  "reactions_kcal_mol": [
    {
      "product": "CC[C@@H](C(O)=S)[C@]1(P)CN1",
      "barrier": 7.7,
      "reaction_energy": -41.8,
      "error": 0.7,
      "type": "addition"
    },
    {
      "product": "CC[C@@H](C(O)=S)[C@@]1(P)CN1",
      "barrier": 16.2,
      "reaction_energy": -45.5,
      "error": 0.7,
      "type": "addition"
    },
    {
      "product": "CCC[C@@](O)(S)[C@@]1(P)C=N1",
      "barrier": 33.9,
      "reaction_energy": -19.3,
      "error": 0.7,
      "type": "addition"
    }
  ]
}


{
  "reactant": "C=C/C(=C\\Br)SN",
  "reactions_kcal_mol": [
    {
      "product": "NSC1=CCC1Br",
      "barrier": 48.7,
      "reaction_energy": 6.0,
      "error": 0.5,
      "type": "ring closure (ring of 4)"
    },
    {
      "product": "CC1/C(=C\\Br)S1=N",
      "barrier": 49.0,
      "reaction_energy": 42.4,
      "error": 0.5
    },
    {
      "product": "Br/C=C1\\CCNS1",
      "barrier": 60.8,
      "reaction_energy": -10.9,
      "error": 0.5
    },
    {
      "product": "C=C[C-](CBr)[S+]=N",
      "barrier": 71.9,
      "reaction_energy": 12.8,
      "error": 2.1,
      "type": "[1,4] hydrogen shift"
    }
  ]
}


{
  "reactant": "C[C@@H]1CP(N)[C@@H](O)N1C",
  "reactions_kcal_mol": [
    {
      "product": "CNC(C)CP(=[NH2+])=C[O-]",
      "barrier": 36.6,
      "reaction_energy": 10.8,
      "error": 0.6
    },
    {
      "product": "C=C(C)N(C)C(O)PN",
      "barrier": 64.7,
      "reaction_energy": 23.9,
      "error": 0.6
    },
    {
      "product": "C=CCP(N)C(O)NC",
      "barrier": 74.2,
      "reaction_energy": 18.5,
      "error": 0.7
    },
    {
      "product": "CC(C)N(C)C(O)P=N",
      "barrier": 89.0,
      "reaction_energy": 29.7,
      "error": 0.7
    },
    {
      "product": "CC1CP(N)C=N1.CO",
      "barrier": 93.0,
      "reaction_energy": 18.9,
      "error": 0.7,
      "type": "loss of methanol"
    }
  ]
}


{
  "reactant": "C/C(Br)=C\\O.N=c1ccos1",
  "reactions_kcal_mol": [
    {
      "product": "C[C@@](Br)(C=O)[C@]1(N)C=COS1",
      "barrier": 11.2,
      "reaction_energy": -20.4,
      "error": 0.8,
      "type": "addition"
    },
    {
      "product": "C[C@@](Br)(C=O)[C@@H]1CC(=N)SO1",
      "barrier": 26.9,
      "reaction_energy": -26.6,
      "error": 0.8,
      "type": "addition"
    },
    {
      "product": "C[C@@](Br)(C=O)[C@H]1COSC1=N",
      "barrier": 36.3,
      "reaction_energy": -24.6,
      "error": 0.8,
      "type": "addition"
    }
  ]
}


{
  "reactant": "C/N=C(/C)C#N.S/C(=C/Cl)[C-]1C2O[S+]12",
  "reactions_kcal_mol": [
    {
      "product": "C=N[C@@](C)(C#N)[C@@H]1OS[C@H]1/C(S)=C\\Cl",
      "barrier": 33.0,
      "reaction_energy": -13.4,
      "error": 1.0
    }
  ]
}


{
  "reactant": "FC1CN=NN1",
  "reactions_kcal_mol": [
    {
      "product": "CC(=N)F.N#N",
      "barrier": 39.8,
      "reaction_energy": -54.0,
      "error": 0.4,
      "type": "loss of nitrogen"
    },
    {
      "product": "C=[N+]=[N-].N=CF",
      "barrier": 41.2,
      "reaction_energy": 24.1,
      "error": 0.4,
      "type": "retro-[3+2] cycloaddition"
    },
    {
      "product": "F.c1c[nH]nn1",
      "barrier": 43.5,
      "reaction_energy": -8.4,
      "error": 0.4,
      "type": "loss of hydrogen fluoride"
    },
    {
      "product": "C1=NN=NC1.F",
      "barrier": 51.1,
      "reaction_energy": 14.9,
      "error": 0.4,
      "type": "loss of hydrogen fluoride"
    },
    {
      "product": "FC1C=[NH+][N-]N1",
      "barrier": 65.0,
      "reaction_energy": 23.1,
      "error": 0.4,
      "type": "[1,2] hydrogen shift"
    },
    {
      "product": "[N-]=[N+]=CC(N)F",
      "barrier": 65.2,
      "reaction_energy": 4.9,
      "error": 0.4
    },
    {
      "product": "FC1CNN=N1",
      "barrier": 82.4,
      "reaction_energy": 6.0,
      "error": 0.5
    }
  ]
}


{
  "reactant": "C[C@@H]1[C@@H](C)C12C=N2",
  "reactions_kcal_mol": [
    {
      "product": "C[C@H]1C(C#N)[C@@H]1C",
      "barrier": 47.4,
      "reaction_energy": -55.6,
      "error": 2.1
    },
    {
      "product": "C/C=C/C.C1=CN=1",
      "barrier": 49.5,
      "reaction_energy": 39.8,
      "error": 0.5,
      "type": "retro-[2+1] cycloaddition"
    }
  ]
}


{
  "reactant": "C[Si](C)(C)CC(=N)O",
  "reactions_kcal_mol": [
    {
      "product": "C[Si](C)(C)CC(N)=O",
      "barrier": 33.2,
      "reaction_energy": -11.5,
      "error": 0.6,
      "type": "[1,3] hydrogen shift"
    },
    {
      "product": "C[Si](C)(C)C.N=C=O",
      "barrier": 79.1,
      "reaction_energy": 5.3,
      "error": 0.6,
      "type": "loss of isocyanic acid"
    },
    {
      "product": "C[Si](C)(C)C=C=N.O",
      "barrier": 80.1,
      "reaction_energy": 30.0,
      "error": 0.6,
      "type": "loss of water"
    }
  ]
}


{
  "reactant": "C/C(CF)=C1/OC1C",
  "reactions_kcal_mol": [
    {
      "product": "C[C@@H]1C(=O)[C@@]1(C)CF",
      "barrier": 27.5,
      "reaction_energy": -6.6,
      "error": 2.1,
      "type": "[1,3] shift of a group"
    },
    {
      "product": "C[C@@H]1C(=O)[C@]1(C)CF",
      "barrier": 29.9,
      "reaction_energy": -6.4,
      "error": 2.1,
      "type": "[1,3] shift of a group"
    }
  ]
}